Loss of nitrogen, calculated barrier (gas phase, electronic energies)

barrier in kcal/mol
C#C/C(=C\N)C(C)(C#C)N=N | C#C[C@@H]1[C@H](N)[C@]1(C)C#C.N#N | 34.0 ± 0.8
C#C/C(=C\N)C(C)(C#C)N=N | C#C/C(=C\N)C(C)=C=C.N#N | 7.3 ± 0.8
Cl[C@@H]1CO[C@@](Cl)(Br)N=N1 | Cl[C@@H]1CO[C@@]1(Cl)Br.N#N | 34.9 ± 2.1
C[C@@]1([C@@H](F)S)NCCN=NO1 | C=CN[C@](C)(O)[C@@H](F)S.N#N | 31.2 ± 2.2
C#C/C(=C\N)C(C)(C#C)N=N | C#C/C(C)=C(\C#C)CN.N#N | 13.6 ± 0.8
COCN(CS)[N+]#N | COC/[NH+]=C/S.N#N | 18.3 ± 0.6
C[C@@]1([C@@H](F)S)NCCN=NO1 | C[C@@]1([C@@H](F)S)NCCO1.N#N | 30.8 ± 2.1